Calculated reactions, lowest barriers found (gas phase, electronic energies; reactants and products apart; closed-shell steps only; machine-learned potential)

CP(N)C1CCO1
  C=CP(C)N.C=O   Ea = 263 ± 9 kJ/mol   ΔE = +49 ± 2 kJ/mol  (retro-[2+2] cycloaddition)
  C=C.CP(=[NH2+])=C[O-]   Ea = 265 ± 9 kJ/mol   ΔE = +36 ± 2 kJ/mol  (retro-[2+2] cycloaddition)
  CP(N)/C=C/CO   Ea = 377 ± 2 kJ/mol   ΔE = -35 ± 2 kJ/mol
  CP(N)/C=C\CO   Ea = 396 ± 2 kJ/mol   ΔE = -36 ± 2 kJ/mol

O=C=CCCO.c1cc[nH]c1
  O=C(CCCO)C1C=CC=N1   Ea = 152 ± 3 kJ/mol   ΔE = -53 ± 3 kJ/mol  (addition)
  OCC/C=C(\O)C1C=CN=C1   Ea = 182 ± 3 kJ/mol   ΔE = -1 ± 3 kJ/mol  (addition)
  OCCC#COC1CC=CN1   Ea = 210 ± 3 kJ/mol   ΔE = +134 ± 3 kJ/mol  (addition)

CC(=O)/C=C/N(C)C.F
  CC(=O)CC(F)N(C)C   Ea = 107 ± 3 kJ/mol   ΔE = -35 ± 3 kJ/mol  (addition)
  CN(C)/C=C/C(C)(O)F   Ea = 120 ± 3 kJ/mol   ΔE = -13 ± 3 kJ/mol  (addition)
  CC(=O)C(F)CN(C)C   Ea = 263 ± 3 kJ/mol   ΔE = -3 ± 3 kJ/mol  (addition)

C=COC.CS(=O)C=C=O
  COC(C)O[S+](C)C#C[O-]   Ea = 146 ± 3 kJ/mol   ΔE = -10 ± 3 kJ/mol  (addition)
  C=C(OC)C(=O)CS(C)=O   Ea = 243 ± 3 kJ/mol   ΔE = -126 ± 3 kJ/mol  (addition)
  [CH2-][S+](C=C=O)OCCOC   Ea = 325 ± 3 kJ/mol   ΔE = +86 ± 3 kJ/mol  (addition)

C=C(C)C=C=O.O=CO
  C=C(C)CC(=O)OC=O   Ea = 80 ± 2 kJ/mol   ΔE = -91 ± 2 kJ/mol  (addition)
  C/C(=C/C=O)CC(=O)O   Ea = 169 ± 2 kJ/mol   ΔE = -112 ± 2 kJ/mol  (addition)
  CC(C=C=O)COC=O   Ea = 192 ± 2 kJ/mol   ΔE = -43 ± 2 kJ/mol  (addition)
  C=C(C)C#COC(O)O   Ea = 194 ± 2 kJ/mol   ΔE = +131 ± 2 kJ/mol  (addition)

C=C(N)/C(C#CP)=C1/CN1
  C/C(N)=C(/C#CP)C1=NC1   Ea = 104 ± 3 kJ/mol   ΔE = -54 ± 3 kJ/mol  ([1,5] hydrogen shift)
  C=C(N)C1=C(C#[PH2])CC1=N   Ea = 195 ± 3 kJ/mol   ΔE = +69 ± 3 kJ/mol  ([1,4] shift of a group)
  C=C(N)/C(C1=[PH]=C1)=C1/CN1   Ea = 217 ± 9 kJ/mol   ΔE = +16 ± 3 kJ/mol
  C=C(N)C(=C=CP)C1=NC1   Ea = 313 ± 3 kJ/mol   ΔE = -1 ± 3 kJ/mol  ([1,5] hydrogen shift)
  C=C=N.PC=C=C=C1CN1   Ea = 327 ± 3 kJ/mol   ΔE = +200 ± 3 kJ/mol